Partners for CC(=O)/C=C/CF: lowest calculated barriers found (electronic energies, gas phase; relative to separate molecules; ±0.8 kcal/mol)

| partner | products | barrier (kcal/mol) | reaction energy (kcal/mol) |
|---|---|---|---|
| imidazole | CC1=C[C@H](CF)[C@@H]2N=CN[C@@H]2O1 | 24.1 | -10.7 |
| cyclopentadiene | CC1=C[C@H](CF)[C@@H]2C=CC[C@@H]2O1 | 24.6 | -23.4 |
| formic acid | CC1=C[C@H](CF)O[C@@H](O)O1 | 26.3 | -2.2 |
| water | C/C(O)=C/C(O)CF | 28.2 | -7.8 |